Hydrogen shift: 12 computed examples (gas phase, no zero-point energy; closed-shell steps only; machine-learned potential)

(reaction energy; kJ/mol)
- S/C=C\C1=C(Br)CC=NS1 → S/C=C\C1=C(Br)C=C[N-][SH+]1: +135 ± 3
- CC1=CSCC=C1 → CC1C=C[CH-][S+]=C1: +114 ± 2
- CC1=NCN(C)C(C)C1 → CC1=CC(C)[NH+](C)C[N-]1: +158 ± 3
- C[SiH2][C@@]1(C)C[C@H](Cl)SN1C → C[SiH2]C1(C)C[C-](Cl)S[NH+]1C: +245 ± 3
- CC1=C([SiH3])CCN1 → CC1=[NH+][CH-]CC1[SiH3]: +159 ± 2
- C/C=C(\CC)C1=NCPC1=N → C/C=C(\CC)C1=[NH+]CP=C1[NH-]: +64 ± 9
- C#C[C@@]12CN[C@@H]1C2 → C#C[C@]12[CH-][C@H]1[NH2+]C2: +252 ± 2
- C=CC1(PC)NNCC1=S → C=C[C@@]1(PC)N=[NH+]C[C@H]1[S-]: +124 ± 9
- CC1=NNCCC1 → CC1=N[NH2+]C[CH-]C1: +305 ± 2
- COC1(F)CCN(C)C=C1Cl → COC1(F)[CH-]C[NH+](C)C=C1Cl: +315 ± 3
- N=Cc1ccc(N)cc1 → N=CC1=CCC(=N)C=C1: +113 ± 3
- C[C@H]1[C@H](C)O[C@@H]1CCl → C[C-]1[C@H](C)[OH+][C@@H]1CCl: +359 ± 3